Computed reactions and their energies (gas phase, electronic energies; relative to separate molecules; products apart, ions in contact)

Start: C[C@@H]1[C@@H](Br)N1C
* C/N=C\C(C)Br, reaction energy -14.1 ± 0.4 kcal/mol
* C/N=C/C(C)Br, reaction energy -18.5 ± 0.4 kcal/mol
* C=NC(Br)CC, reaction energy -17.5 ± 0.4 kcal/mol
* CBr.CC1C=N1, reaction energy 25.7 ± 0.4 kcal/mol  (loss of bromomethane)
* C[C-]1C(Br)[NH+]1C, reaction energy 51.1 ± 0.4 kcal/mol  ([1,2] hydrogen shift)
* CC1=C[NH+]1C.[Br-], reaction energy 34.4 ± 0.5 kcal/mol  (loss of bromide)
* C=CC(Br)NC, reaction energy -13.8 ± 0.4 kcal/mol

Start: CC1(F)CP1O.CCCC1=CNO1
* CCC[C@@H]1ON[C@H]1OP1C[C@]1(C)F, reaction energy -17.2 ± 0.9 kcal/mol  (addition)
* CCCC1=CN(P(O)CC(C)F)O1, reaction energy -39.1 ± 0.9 kcal/mol

Start: C[C@@]1(Br)SN[C@H](F)C1=S
* CC1=C([S-])C(F)N[S+]1Br, reaction energy 9.2 ± 0.6 kcal/mol  ([1,2] shift of a group)
* CC1(Br)SN=CC1=S.F, reaction energy -0.1 ± 0.6 kcal/mol  (loss of hydrogen fluoride)
* C[C@@]1(Br)SN2[C@H](F)[C@@]21S, reaction energy 33.0 ± 0.6 kcal/mol
* CC1(Br)SNC(F)=C1S, reaction energy -0.8 ± 0.6 kcal/mol  ([1,3] hydrogen shift)

Start: CC(O)(CCl)PCF
* C/C(CCl)=P\CF.O, reaction energy 13.9 ± 0.6 kcal/mol  (loss of water)
* C=[PH](F)C(C)(O)CCl, reaction energy -6.3 ± 0.6 kcal/mol  ([1,2] shift of a group)
* C=PC(C)(O)CCl.F, reaction energy 9.3 ± 0.6 kcal/mol  (loss of hydrogen fluoride)
* CC(Cl)(CO)PCF, reaction energy 0.7 ± 0.6 kcal/mol
* CC(=O)CCl.FCP, reaction energy 13.8 ± 0.6 kcal/mol
* C=C(C)O.FCPCl, reaction energy 4.8 ± 0.6 kcal/mol
* C=C(CCl)PCF.O, reaction energy 14.9 ± 0.6 kcal/mol  (loss of water)
* C.O=C(CCl)PCF, reaction energy 15.3 ± 0.6 kcal/mol  (loss of methane)